Computed reactions and barriers (gas phase, no zero-point energy; reactants and products apart; ±0.8 kcal/mol)

C=CC[CH:1](C(=C)C)[O:2][NH:3]C#[N:4]>>C(=[NH:3])=[NH:4].C=CC[C:1](C(=C)C)=[O:2]
broken C1-H5, O2-N3; formed N4-H5
activation energy 33.0 kcal/mol   ΔE = -35.2 kcal/mol

C=C(C)C(C[CH:2]=[CH2:1])O[NH:3]C#[N:4]>>C=C(C)[C@H]1C[C@@H:2]([CH3:1])[N:4]=C=[N:3]O1
broken N3-H5; formed C1-H5, C2-N4
activation energy 51.1 kcal/mol   ΔE = 7.9 kcal/mol

C[C:3](C(ONC#N)[CH2:2]C=[CH2:1])=[CH2:4]>>C[C:3]1([CH3:4])C(ONC#N)[CH:2]=C[CH2:1]1
broken C2-H5; formed C1-C3, C4-H5
activation energy 72.5 kcal/mol   ΔE = -17.4 kcal/mol

C=[C:1]=[N:2]C(=O)O.O[C@@:3]1(Cl)[NH:4][C@H:5]1Cl>>C=[C:1]([NH:2]C(=O)O)[CH:5](Cl)/[N:4]=[C:3](/O)Cl
broken C3-C5, N4-H6; formed C1-C5, N2-H6
activation energy 38.9 kcal/mol   ΔE = -64.8 kcal/mol